Loss of methanethiol, calculated barrier and reaction energy (gas phase, electronic energies; products apart; closed-shell steps only; from a machine-learned potential, ±0.7 kcal/mol)

(barrier, reaction energy; kcal/mol)
C=C(Cl)C(N)(O)SC>>C=C(Cl)C(N)=O.CS  29.1  -3.1
C=CC(=O)OC(O)(Cl)SC>>C=CC(=O)OC(=O)Cl.CS  47.6  8.2
CS[C@@]1(C)C[C@H](C)N1>>C=C1CC(C)N1.CS  48.0  23.3
CSC(SC)C(F)C=O>>CS.CS/C=C(/F)C=O  67.1  18.5
CSC1(CCCl)CCC1>>CS.ClCCC1=CCC1  68.6  27.1
CS[C@@H](C(=O)Cl)[C@H](C)C#N>>C/C(C#N)=C\C(=O)Cl.CS  69.9  20.8